[1,4] shift of a group, calculated (gas phase, electronic energies; closed-shell steps only)

(barrier, reaction energy; kcal/mol)
- OC/[S+]=C(/O)C1=[BH-]S1 → OC[S+]1[BH-]=C1C(O)=S: 41.1 ± 0.6, 1.8 ± 0.6
- CC(=O)NCSC(Br)=C=S → CC(=O)NC[S+]=C=C([S-])Br: 45.0 ± 2.1, 22.0 ± 0.7
- C=C(SCF)C(=O)F → C=[S+]C(=C)C([O-])(F)F: 60.5 ± 0.6, 52.6 ± 0.6
- N=C([O-])CC1CCC1 → O=C1C[CH-]CCCN1: 74.1 ± 0.7, 28.8 ± 0.6
- O=P([O-])(O)OCc1ccncc1 → [CH2-]OP(=O)(O)Oc1ccncc1: 80.7 ± 0.8, 77.5 ± 0.8